Lowest calculated barriers found (electronic energies, gas phase; machine-learned potential, ±1.5 kJ/mol)

**CC#C/C(OC)=C(/C)O**
  CC=C=C(OC)C(C)=O   energy change -29 kJ/mol, activation energy 161 kJ/mol  ([1,5] hydrogen shift)